Ring opening, calculated (gas phase, no zero-point energy; machine-learned potential)

reaction energy, barrier in kcal/mol
C[C@H]1C=C(N(C)N)[C@@H]1C → C/C=C\C(=C/C)N(C)N: -2.1 ± 0.6, 45.2 ± 0.7
CC1OC([SiH3])=C1Br → C/C=C(\Br)C(=O)[SiH3]: -20.2 ± 0.5, 27.2 ± 0.5
O[C@]12NP1O[C@H]2F → O[C-]1[NH+]=POC1F: 4.7 ± 0.6, 30.0 ± 2.1
C[C@H]1C=C[C@]2(CS)CC(N)=C12 → C=C(N)C1=C(CS)C=CC1C: -22.2 ± 0.8, 25.8 ± 0.8
CN(C(=O)F)C1(N)C=N1 → [CH]/N=C(\N)N(C)C(=O)F: 15.5 ± 0.7, 29.9 ± 0.6
CC(=O)N1NO1 → CC(=O)/N=[NH+]/[O-]: -49.8 ± 0.4, 27.9 ± 2.1
O=CN1C(CF)=CC1F → O=C/N=C(/C=C/F)CF: -6.8 ± 0.6, 27.3 ± 0.6
NC1=CCOC1=O → C=CC(=[NH2+])C(=O)[O-]: 24.1 ± 0.5, 41.6 ± 0.5
CCCCSC1(C)CO1 → CCCC/[S+]=C(\C)C[O-]: 37.9 ± 0.6, 50.0 ± 2.1
C=C1CC2(C)C=C(O1)SC2 → C=C([O-])CC1(C)C=C=[S+]C1: 18.5 ± 2.1, 38.7 ± 2.2
N/C=C/CC1C=CC1 → C=C/C=C/C/C=C/N: -11.8 ± 0.6, 34.0 ± 0.6
CC1CC(O)=C1F → C=C(O)/C(F)=C\C: -7.5 ± 0.5, 39.9 ± 0.5
CC1=C(/C=N/C2C=NO2)N1 → CC1=C(/C=N/C=C/N=O)N1: -1.9 ± 2.1, 27.9 ± 0.7
O=C1C(=O)C2=C1C2 → O=C=C1CC1=C=O: -34.9 ± 0.3, 23.9 ± 2.1
CC[C@H]1C(N=O)=C[C@]1(C)N → CC/C=C(\C=C(\C)N)N=O: -18.7 ± 2.1, 41.2 ± 2.1